Ring closure (ring of 5), calculated reaction energy and barrier (gas phase, electronic energies; from a machine-learned potential)

reaction energy, barrier in kJ/mol
CC(=C=S)/C(=C\N)C(C)(C)N → CC1=C([S-])[NH2+]C=C1C(C)(C)N: -6 ± 3, 45 ± 3
NC1(S)CCC=C=C1F → FC1=[C-][C@@H]2CC[C@@]1(S)[NH2+]2: +85 ± 3, 93 ± 3
NSCC=C=C=CF → F/C=[C-]\C1=CCS[NH2+]1: +100 ± 2, 105 ± 2
C=C(CN=S)C(=C)OC=O → C=C1CN([S-])C/C1=[O+]\C=O: 0 ± 9, 125 ± 9
C#COC(=C)C1=C(F)CCS1 → FC1=C(C2=[O+][C-]=CC2)SCC1: +55 ± 3, 184 ± 3